Computed reactions and their energies (electronic energies, gas phase; products apart; closed-shell steps only; ±1.8 kJ/mol)

CC1(NN)CN=CSS1
- C=NC=S.CC(=S)NN: ΔE = 98 kJ/mol

---

O=C[C@H]1C2=CC(=O)[C@H]1CO2
- O=C[C@H]1C(=O)[C@H]2C[C@@H]1C2=O: ΔE = -252 kJ/mol
- O=C[C@H]1[C@]23C=C(O)[C@]12CO3: ΔE = 79 kJ/mol
- O=C[C@H]1C#CC(=O)[C@H]1CO: ΔE = 49 kJ/mol
- O=C[C@H]1C2=C=C(O)[C@H]1CO2: ΔE = 138 kJ/mol
- O=C[C@]12C3=C[C@@]1(O)[C@H]2CO3: ΔE = 88 kJ/mol